Easiest calculated reactions found for FCF, by partner (gas phase, electronic energies; relative to separate molecules; products apart, ions in contact; closed-shell steps only; from a machine-learned potential)

dimethylamine: CN(C)CF.F, barrier 2.51 ± 0.02 eV, ΔE -0.44 ± 0.02 eV
1-methoxybutadiene: C/C=C\C(OC)C(F)F, barrier 2.44 ± 0.03 eV, ΔE -0.88 ± 0.03 eV
phenol: F.FCOc1ccccc1, barrier 2.84 ± 0.03 eV, ΔE -0.09 ± 0.03 eV
hydrogen cyanide: F/C=N\CF, barrier 3.57 ± 0.02 eV, ΔE -0.29 ± 0.02 eV
methanol: COCF.F, barrier 2.81 ± 0.02 eV, ΔE -0.24 ± 0.02 eV
methylenetrimethylphosphorane: CP(C)(C)(F)CCF, barrier 2.17 ± 0.03 eV, ΔE -1.86 ± 0.03 eV
cyclopentadiene: FC(F)C1C=CCC1, barrier 2.48 ± 0.02 eV, ΔE -1.08 ± 0.02 eV
trimethylphosphine: CP(C)CCF.F, barrier 3.85 ± 0.02 eV, ΔE -0.23 ± 0.02 eV
trimethylamine: C[N+](C)(C)CF.[F-], barrier 2.86 ± 0.02 eV, ΔE 0.70 ± 0.02 eV